Calculated relative energies of isomers, kJ/mol (gas phase, no zero-point energy; best shapes found; from a machine-learned potential)

C/N=C(\N)C(C)C#N  0
CN/C(N)=C(/C)C#N  9 ± 2
CN/C(N)=C(\C)C#N  9 ± 2

C=c1nc(O)c(=C)s1  0
CC(=C=O)SCC#N  53 ± 2
C=C=NC(=O)C(C)=S  121 ± 2
C=C=NC(=O)C(=C)S  129 ± 2
C#C/N=C(\O)C(C)=S  171 ± 2

CC1OCCN=C1CS  0
CC1OCCNCC1=S  36 ± 3
C[C@@H]1OCCN2C[C@@]12S  100 ± 3
C=CN1C[C@@]1(S)[C@H](C)O  118 ± 3
C=CC1(S)CN1CCO  130 ± 3
[CH2-][N+]1=C(S)C(C)OCC1  150 ± 3

CC(C)=C/N=C/N  0
CC(C)=CNC=N  9 ± 2
CC(C)/C=N\C=N  38 ± 2
CC(C)=CN1CN1  198 ± 2

CCC(O)(N=S)C(=N)CN  0
CC/C(=N\SO)C1(N)CN1  16 ± 9
CC[C@@](O)(N=S)[C@]1(N)CN1  59 ± 9
CCC1(O)N=[SH]NC12CN2  117 ± 9

CC(=O)N(C)CO  0
CC(C)(O)/N=C/O  19 ± 2
C=C(C)N(O)CO  230 ± 2
CC1(C)ON1CO  251 ± 2

C[C@@H](F)C[C@@H](C)Br  0
CC(F)CCCBr  13 ± 2
C[C@@H](F)[C@@H](C)CBr  13 ± 2

CC(=O)OC(O)F  0
CC(=O)OOCF  298 ± 2
C=C(O)OOCF  402 ± 2

CC1=C(O/C=N\O)C=N[SiH]1O  0
C[C@@H]1[SiH2]ON=C[C@]12OC=NO2  194 ± 3
CC1=C(O/C=N\O)C=NO[SiH2]1  242 ± 3
C[C@@H]1[SiH2]ON=C[C@]12O[C@@H]2N=O  351 ± 3
CC1=C(O[C]NO)C=NO[SiH2]1  354 ± 3
CC1=[SiH]ONC=C1O/C=N\O  391 ± 3

CC1CPOCO1  0
CC(CP)OC=O  19 ± 2
CC(P)COC=O  28 ± 2
C[C@@H]1CP[C@H](O)O1  40 ± 2
C[C@@H]1CP[C@@H](O)O1  41 ± 2